[1,3] hydrogen shift, calculated (gas phase, no zero-point energy; closed-shell steps only)

reaction energy, barrier in kJ/mol
C/[N+]([O-])=C\Cl → CN(O)[C]Cl: 70 ± 2, 184 ± 2
CCONCC(N)=O → CCONCC(=N)O: 49 ± 2, 197 ± 2
C/[N+]([O-])=C\c1ccco1 → [CH2-]/[N+](O)=C\c1ccco1: 120 ± 3, 219 ± 3
CS(=O)(=O)[SiH2]OCCCO → CS(=O)(O)=[SiH]OCCCO: 158 ± 3, 222 ± 3
CS(=O)(=O)CO[SiH2]CN → CS(=O)(=O)CO[SiH-]C[NH3+]: 159 ± 3, 235 ± 3
C/[N+]([O-])=C/OC(F)(F)F → [CH2-]/[N+](O)=C/OC(F)(F)F: 136 ± 3, 235 ± 3
C/N=C1/CCC(=S)S1 → C/N=C1/CC=C(S)S1: 36 ± 2, 259 ± 2
CC(=O)CCO[SiH2]S(C)(=O)=O → C=C(O)CCO[SiH2]S(C)(=O)=O: 34 ± 3, 289 ± 3
CC(=O)CCO[SiH2]F → C=C(O)CCO[SiH2]F: 49 ± 2, 290 ± 2
NC(=O)CO[SiH2]O → N/C(O)=C\O[SiH2]O: 111 ± 2, 293 ± 2
NCCO[SiH3] → [NH3+]C[CH-]O[SiH3]: 278 ± 2, 294 ± 2
CC(=O)CO[SiH2]N → C=C(O)CO[SiH2]N: 54 ± 2, 298 ± 2
CC(=O)P(O)O → C=C(O)P(O)O: 43 ± 2, 298 ± 2
NC1(F)N=CC=C1O → NC1(F)N=CCC1=O: -36 ± 2, 298 ± 2
O=CCO[SiH2]C(F)(F)F → O/C=C/O[SiH2]C(F)(F)F: 50 ± 3, 302 ± 3
CC#COC(=O)CS → CC#CO/C(O)=C\S: 96 ± 2, 305 ± 2
C=CC(C)(N)/C(Cl)=N/C → C=[C-]C(C)([NH3+])/C(Cl)=N/C: 271 ± 3, 310 ± 3
CC1=NCOB1O → C=C1NCOB1O: 45 ± 2, 319 ± 2
COC(=O)CO[SiH2]C=O → CO/C(O)=C\O[SiH2]C=O: 137 ± 3, 323 ± 3
N[SiH2]OCC(=O)O → N[SiH2]OC=C(O)O: 108 ± 2, 325 ± 2
C[C@H]1C[C@H](C(=O)O)O1 → CC1CC(=C(O)O)O1: 117 ± 1, 332 ± 1
Nc1ccc([SiH2]OCC2CC2)cc1 → N=C1C=CC([SiH2]OCC2CC2)=CC1: 118 ± 4, 343 ± 4
CNC1(/C(C)=N/O)CO1 → CN[C@]1([C@H](C)N=O)CO1: 71 ± 3, 350 ± 3
C/N=C1\SCC1C → CNC1=C(C)CS1: 54 ± 2, 353 ± 2
CCC(C)N(C)/C=C/N → CCC(C)N(C)CC=N: -4 ± 3, 355 ± 3